Calculated reactions, lowest barriers found (gas phase, no zero-point energy; closed-shell steps only)

Reactant: CC[C@@H]1[C@@H]2NCCN12
Product: CCC1C=NCCN1
Barrier: 78 ± 1 kcal/mol
Reaction energy: -20 ± 1 kcal/mol

Reactant: CC[C@@H]1[C@@H]2NCCN12
Product: C=CN1[C@H](CC)[C@@H]1N
Barrier: 83 ± 2 kcal/mol
Reaction energy: 4 ± 1 kcal/mol

Reactant: CC[C@@H]1[C@@H]2NCCN12
Product: CCC1=CNCCN1
Barrier: 87 ± 1 kcal/mol
Reaction energy: -21 ± 1 kcal/mol